[1,3] hydrogen shift: 15 computed examples (gas phase, no zero-point energy; closed-shell steps only; ±0.6 kcal/mol)

reaction energy in kcal/mol
BC1CC=NCC1=O | BC1=C(O)CN=CC1 | -5.1
N#CC(N)CC(N)=O | N#CC(N)CC(=N)O | +13.6
C/N=N/CCC(=O)O | C/N=[NH+]/C/C=C(\[O-])O | +42.3
CS/C(CO)=C(\N)C=C(N)N | CSC(CO)C(=N)C=C(N)N | -2.6
CC(C)([SiH3])CC=S | CC(C)([SiH3])/C=C/S | -0.9
C/C(O)=C1/CC=C1N | CC(=O)C1CC=C1N | -10.2
C=C(S)C(=O)C(C)=N | CC(=N)C(=O)C(C)=S | -0.6
C/N=N/COC(F)(F)F | CN/N=C/OC(F)(F)F | +0.4
CC(CBr)C(=N)N | CC(CBr)=C(N)N | +6.8
CN(C)C(=N)OC1CN1N | CN(C)C(=N)OC1[CH-]N1[NH3+] | +55.3
CC(N)/N=C/O | C/C(N)=N\CO | +1.7
CC(=O)NC(N)(C#N)CCC#N | C=C(O)NC(N)(C#N)CCC#N | +24.5
CC[C@H]1C[C@@H]1CN | CCC1C[C-]1C[NH3+] | +73.2
CC(=O)OCC(N)(C#N)CCl | C=C(O)OCC(N)(C#N)CCl | +27.8
C/C(=N/O)C1CCC1 | CC(N=O)C1CCC1 | +16.7